[4+2] cycloaddition: 10 computed examples (electronic energies, gas phase; relative to separate molecules; closed-shell steps only)

barrier, reaction energy in kcal/mol
C=C1CC1=N.S=NC1(Cl)CS1 | ClC1(N2CC3=C(C3)NS2)CS1 | 5.6 ± 2.1 | -29.5 ± 2.2
C=NC(=C)OO.O=c1cco[nH]1 | OOC1=NCOC2(C=CON2)C1 | 20.5 ± 0.8 | -24.2 ± 0.8
C=C1OC1N.Cc1c[nH]cn1 | CC1=N[C@@H]2C[C@]3(O[C@H]3N)[C@H]1N2 | 28.6 ± 0.8 | -15.7 ± 0.8
C=C=CSC.COc1nccnn1 | COC1=NC2C=NN1/C(=C/SC)C2 | 28.6 ± 0.9 | -17.4 ± 0.9
C=C=CSC.COc1nccnn1 | COC1=NC2C=NN1C/C2=C\SC | 28.9 ± 0.9 | -16.6 ± 0.9
C=C=CSC.COc1nccnn1 | C=C1[C@@H](SC)[C@H]2C=NN1C(OC)=N2 | 30.6 ± 0.9 | -15.2 ± 0.9
C#CC(=C)N=O.O=C(O)C1NO1 | O=NC1=C=C[C@@](O)([C@H]2NO2)OC1 | 39.9 ± 0.8 | +19.0 ± 0.9
N#COC(=N)F.O=C(Cl)c1nnco1 | N#CO[C@@]1(F)N[C@@H]2N=N[C@@]1(C(=O)Cl)O2 | 41.4 ± 1.0 | +5.6 ± 1.0
C#CC(=C)C#C.Nc1nnoc1CBr | C#CC1=C=CN2OC(CBr)=C(N)N2C1 | 43.2 ± 1.0 | +32.0 ± 1.0
C#CC(=C)N=O.O=C(O)C1NO1 | O=NC1=C=CO[C@@](O)([C@@H]2NO2)C1 | 47.9 ± 0.9 | +16.4 ± 2.2